Loss of formaldehyde, calculated reaction energy and barrier (gas phase, no zero-point energy; products apart; closed-shell steps only; machine-learned potential, ±0.6 kcal/mol)

reaction energy, barrier in kcal/mol
- COC(C)/C=C(\O)CP → C/C=C/C(O)CP.C=O: +19.7, 53.7
- COC1C=C([SiH3])CS1 → C=O.[SiH3]C1C=CSC1: +14.2, 50.0
- COCC(C)C(=S)OC → C=O.COCC(C)[C]S: +74.7, 89.9
- C#CC(C)(C=O)/N=C(/Br)CF → C#C/C(C)=N/C(Br)=C/F.C=O: +25.5, 64.3
- C=C(COC)NF → C=C(C)NF.C=O: +8.2, 53.4
- COC(N)(CO)CCl → C=O.COC(N)CCl: +21.4, 97.3
- COC1(C)C=C(Cl)CC1 → C=O.CC1=CC(Cl)CC1: +9.6, 48.6
- CC[C@H](C)[C@](C)(N)CCO → C=O.CCC(C)C(C)(C)N: +18.8, 84.8
- COC(=O)OCOF → C=O.COC(=O)OF: +23.7, 64.2
- BC(=C)C(C)OCCl → B/C(=C\C)CCl.C=O: +14.1, 50.5
- CC/C(OCCO)=C(/O)F → C=O.CC/C(OC)=C(/O)F: +23.4, 104.9
- CO/C=N/C(C)(C)CO → C=O.COCN=C(C)C: +31.2, 60.7